Isomers, calculated energies in eV (gas phase, electronic energies; best shapes found; machine-learned potential, ±0.03 eV)

| isomer | energy |
|---|---|
| C=C1S[C@H](CN)O[C@@]1(C)CO | 0.00 |
| C=C(S/C=C\N)C(C)(O)CO | 0.32 |
| C=C(SCC=N)C(C)(O)CO | 0.50 |
| C[C@]1(CO)O[C@@]1(C)S/C=C\N | 0.64 |

| isomer | energy |
|---|---|
| C=C1C[C@H](C)N=C(C)[C@H]1C | 0.00 |
| CC1=N[C@]2(C)[C@@H](C)[C@]2(C)C1 | 0.17 |
| C=C1C[C@H](C)NC(=C)[C@H]1C | 0.20 |
| C=C(C)/C(C)=C(C)\N=C\C | 0.83 |

| isomer | energy |
|---|---|
| CBC(=N)CO | 0.00 |
| C=CNOBC | 0.25 |
| CB/C(C)=[NH+]/[O-] | 0.72 |
| C=C(BC)NO | 1.23 |

| isomer | energy |
|---|---|
| C#C[C@H]1CN[C@](C)(O)C1=O | 0.00 |
| C#CC(CN)C(=O)C(C)=O | 0.23 |
| C#CC(CN)C(=O)C(=C)O | 0.51 |